Reactions found by calculation (gas phase, no zero-point energy; reactants and products apart; closed-shell steps only; machine-learned potential)

C[C@H]1C[C@H:2]2[C@@H]1[S:3]2.NC1CN[PH:1]C1>>CC1C[CH:2]2C1[S:3][PH:1]21CC(N)CN1
broken C2–S3; formed P1–C2, P1–S3
activation energy 39.9 ± 0.9 kcal/mol, energy change -17.3 ± 0.8 kcal/mol

CC[O:1][O:2][N:3](C)CN>>CC[O:1][N+:3](C)(CN)[O-:2]
broken O1–O2; formed O1–N3
activation energy 15.6 ± 2.1 kcal/mol, energy change -18.9 ± 0.6 kcal/mol

CC(C)[C@H:4]1C=[CH:3][C@H](F)[CH:2]=[CH:1]1>>CC(C)[C:4]1=C[C@@H:3]2[C@H](F)[C@@H:2]2[CH2:1]1
broken C4–H5; formed C1–H5, C2–C3
activation energy 53.2 ± 0.7 kcal/mol, energy change 12.8 ± 0.7 kcal/mol

C[CH:3]([C@@H:2]1C=C[C@@H](F)[CH:1]=C1)[CH3:4]>>C[CH:3]=[CH2:4].FC1C=C[CH:2]=C[CH2:1]1
broken C2–C3, C4–H5; formed C1–H5
activation energy 56.5 ± 0.7 kcal/mol, energy change 24.1 ± 0.7 kcal/mol

C[CH:3](C)[C@H:2]1C=C[C@H:1](F)C=C1>>C[CH2:3]C.F[c:1]1cc[cH:2]cc1
broken C1–H4, C2–C3; formed C3–H4
activation energy 70.2 ± 0.7 kcal/mol, energy change -11.5 ± 0.7 kcal/mol

CO[C@@](C)([C@H](Cl)[C@@H](C)[NH2:3])[CH:2]=[CH2:1]>>CO[C@@]1(C)[C@H](Cl)[C@@H](C)[NH:3][CH2:1][CH2:2]1
broken N3–H4; formed C1–N3, C2–H4
activation energy 56.1 ± 0.8 kcal/mol, energy change -18.9 ± 0.8 kcal/mol

C=C[C@@](C)(OC)[C@H:1](Cl)[C@@H:2](C)[NH2:3]>>C=CC(C)(OC)[CH2:1]Cl.C[CH:2]=[NH:3]
broken C1–C2, N3–H4; formed C1–H4
activation energy 99.7 ± 0.8 kcal/mol, energy change 17.2 ± 0.8 kcal/mol

C#CC[C@H]1[CH:1]=C[C@H:2](N(C)C)[CH:3]=[CH:4]1>>C#CC[C@H]1[C@H:1]2C=[C:2](N(C)C)[CH2:3][C@@H:4]12
broken C2–H5; formed C1–C4, C3–H5
activation energy 61.5 ± 0.8 kcal/mol, energy change 4.6 ± 0.8 kcal/mol

PC1CCC[CH:1]=C1[SH:2]>>PC1CCC[CH2:1]C1=[S:2]
broken S2–H3; formed C1–H3
activation energy 55.6 ± 0.6 kcal/mol, energy change -3.1 ± 0.6 kcal/mol

P[CH:1]1CCCC=[C:2]1[SH:3]>>P[CH2:1]CCCC=[C:2]=[S:3]
broken C1–C2, S3–H4; formed C1–H4
activation energy 78.5 ± 0.6 kcal/mol, energy change 23.7 ± 0.6 kcal/mol

N[CH:2](C(CF)=[CH2:1])[O:3][CH2:4]N>>N/[CH:2]=C(\CF)[CH3:1].N[CH:4]=[O:3]
broken C2–O3, C4–H5; formed C1–H5
activation energy 41.6 ± 0.6 kcal/mol, energy change -10.8 ± 0.6 kcal/mol

C=C(CF)C(N)[O:1][CH2:2][NH2:3]>>C=C(CF)C(N)[OH:1].[CH2:2]=[NH:3]
broken O1–C2, N3–H4; formed O1–H4
activation energy 55.4 ± 0.7 kcal/mol, energy change 17.8 ± 0.6 kcal/mol

C=C(CF)[CH:1]([NH2:2])[O:3]CN>>C=C(CF)[CH:1]=[NH:2].NC[OH:3]
broken C1–O3, N2–H4; formed O3–H4
activation energy 57.3 ± 0.6 kcal/mol, energy change 11.6 ± 0.6 kcal/mol

NC(OC[NH2:3])[C:2](CF)=[CH2:1]>>N[C@H]1OC[NH:3][C@:2]1(CF)[CH3:1]
broken N3–H4; formed C1–H4, C2–N3
activation energy 58.4 ± 0.6 kcal/mol, energy change -15.0 ± 0.6 kcal/mol

NC(OC[NH2:3])[C:2](CF)=[CH2:1]>>N[C@H]1OC[NH:3][CH2:1][C@@H:2]1CF
broken N3–H4; formed C1–N3, C2–H4
activation energy 65.5 ± 0.6 kcal/mol, energy change -16.9 ± 0.6 kcal/mol

NCOC([C:2](CF)=[CH2:1])[NH2:3]>>NCO[C@H]1[C@:2](CF)([CH3:1])[NH:3]1
broken N3–H4; formed C1–H4, C2–N3
activation energy 84.0 ± 0.6 kcal/mol, energy change 9.7 ± 0.6 kcal/mol

C1C[C:2]1=[NH:1].F[C:3]#C[CH2:4]CBr>>F[C:3](=C=[CH:4]CBr)[C:2]1([NH2:1])CC1
broken C4–H5; formed N1–H5, C2–C3
activation energy 24.0 ± 0.7 kcal/mol, energy change -50.9 ± 0.7 kcal/mol

N[C@H:1]1[S:2][C@@H:3]2N[C@H:4]12>>N/[CH:1]=[CH:4]/N[CH:3]=[S:2]
broken C1–S2, C3–C4
activation energy 25.4 ± 0.4 kcal/mol, energy change -25.1 ± 0.4 kcal/mol

N[C@@H:1]1[C@@H]2[C@H:3]([S:2]1)[NH:4]2>>N[C@H:1]1[C@H]([CH:3]=[S:2])[NH:4]1
broken C1–S2, C3–N4; formed C1–N4
activation energy 43.3 ± 0.4 kcal/mol, energy change -1.9 ± 0.4 kcal/mol

N[C@@H]1[C@@H]2[C@H:2]([S:1]1)[NH:3]2>>N[C@H]([C@@H]1[CH:2]=[N:3]1)[SH:1]
broken S1–C2, N3–H4; formed S1–H4
activation energy 48.7 ± 0.4 kcal/mol, energy change 9.6 ± 0.4 kcal/mol

N[C@H:1]1S[C@@H]2[NH:2][C@@H:3]21>>N[C:1]1=[CH:3]C([NH2:2])S1
broken C1–H4, N2–C3; formed N2–H4
activation energy 75.3 ± 0.4 kcal/mol, energy change -18.4 ± 0.4 kcal/mol

C1=C[CH2:4][CH2:3][CH2:2][S:1]1>>C(C=[CH2:4])=[S:1].[CH2:2]=[CH2:3]
broken S1–C2, C3–C4
activation energy 55.0 ± 0.4 kcal/mol, energy change 43.2 ± 0.4 kcal/mol

C1=[CH:1]C[CH2:4][CH2:3][S:2]1>>C([CH2:1]C[CH:4]=[CH2:3])=[S:2]
broken S2–C3, C4–H5; formed C1–H5
activation energy 76.3 ± 0.4 kcal/mol, energy change 21.7 ± 0.4 kcal/mol

C1=C[S:1][CH2:2][CH2:3]C1>>C1=C[S:1][CH:3]([CH3:2])C1
broken S1–C2, C3–H4; formed S1–C3, C2–H4
activation energy 86.3 ± 0.5 kcal/mol, energy change 0.2 ± 0.4 kcal/mol

COc1ccc([C@H:4]2C=[CH:1][C@@H](CCl)[CH:2]=[CH:3]2)cc1>>COc1ccc([C:4]2=C[C@H:1]3[C@@H](CCl)[C@H:2]3[CH2:3]2)cc1
broken C4–H5; formed C1–C2, C3–H5
activation energy 62.9 ± 1.1 kcal/mol, energy change 6.5 ± 1.1 kcal/mol

C1NSN[C:2]1=[O:1].C[B:3]1OCC[CH2:4]1>>C[B:3]1OCC[CH2:4][C:2]2(CNSN2)[O:1]1
broken B3–C4; formed O1–B3, C2–C4
activation energy 31.9 ± 0.9 kcal/mol, energy change -33.2 ± 0.8 kcal/mol

C1CO[B:4]([CH3:3])C1.C1NSN[C:2]1=[O:1]>>C1CO[B:4]([O:1][C:2]2([CH3:3])CNSN2)C1
broken C3–B4; formed O1–B4, C2–C3
activation energy 38.2 ± 0.9 kcal/mol, energy change -31.0 ± 0.9 kcal/mol

C1CO[B:4]([CH3:3])C1.O=[C:1]1CNS[NH:2]1>>O=[C:1](CNS[NH:2][B:4]1CCCO1)[CH3:3]
broken C1–N2, C3–B4; formed C1–C3, N2–B4
activation energy 40.1 ± 0.9 kcal/mol, energy change -31.9 ± 0.8 kcal/mol